Calculated reactions, lowest barriers found (gas phase, no zero-point energy; reactants and products apart)

**CC1=CC=CSN1S**

| product | barrier (kJ/mol) | reaction energy (kJ/mol) | kind |
|---|---|---|---|
| CC1=NSC(S)C=C1 | 120 ± 9 | -65 ± 2 | [1,5] shift of a group |
| CC1=CCC=[S+]N1[S-] | 176 ± 9 | 117 ± 9 | [1,5] hydrogen shift |
| CC12CC=CSN1S2 | 219 ± 2 | 17 ± 2 |  |
| C=C1C=CCSN1S | 278 ± 3 | 30 ± 2 | [1,5] hydrogen shift |

---

**C=C1CC(=O)C(CN)C(=O)O1**

| product | barrier (kJ/mol) | reaction energy (kJ/mol) | kind |
|---|---|---|---|
| C=C1CC(O)=C(CN)C(=O)O1 | 160 ± 3 | -14 ± 3 |  |
| CC(=O)CC(=O)C(=C=O)CN | 250 ± 3 | 36 ± 3 |  |
| C=C1C[C@@]2(O)NC[C@@H]2C(=O)O1 | 286 ± 3 | 120 ± 3 |  |
| C=C1C=C(O)C(CN)C(=O)O1 | 297 ± 3 | 2 ± 3 | [1,3] hydrogen shift |
| C#CCC(=O)C(CN)C(=O)O | 325 ± 3 | 99 ± 3 |  |
| C=C=CC(=O)C(CN)C(=O)O | 354 ± 3 | 79 ± 3 |  |

---

**CC1OC=C1Cl.N#CC(Br)Br**

| product | barrier (kJ/mol) | reaction energy (kJ/mol) | kind |
|---|---|---|---|
| C[C@@H]1O[C@@H](N=C=C(Br)Br)[C@@H]1Cl | 136 ± 3 | -30 ± 3 | addition |
| C[C@@H]1O[C@H](N=C=C(Br)Br)[C@H]1Cl | 136 ± 3 | -35 ± 3 | addition |
| CC1=C(Cl)C(C(=N)C(Br)Br)O1 | 146 ± 3 | -81 ± 3 | addition |
| CC1=C(Cl)C(/N=C/C(Br)Br)O1 | 169 ± 3 | -74 ± 3 | addition |
| C[C@@H]1OC[C@@]1(Cl)N=C=C(Br)Br | 174 ± 3 | -14 ± 3 | addition |
| C[C@@H]1OC[C@]1(Cl)N=C=C(Br)Br | 175 ± 3 | -15 ± 3 | addition |

---

**CC#C[C@@]1(C)C[C@@]1(O)S**

| product | barrier (kJ/mol) | reaction energy (kJ/mol) | kind |
|---|---|---|---|
| CC#CC1(C)CC1=S.O | 196 ± 3 | 86 ± 3 | loss of water |
| CC#CC1(C)CC1=O.S | 235 ± 3 | 100 ± 3 | loss of hydrogen sulfide |
| CC#CC(C)(C)C(O)=S | 265 ± 3 | -93 ± 3 |  |

---

**COCC(CN)=C(C)C**

| product | barrier (kJ/mol) | reaction energy (kJ/mol) | kind |
|---|---|---|---|
| C=C(C)C(=C)COC.N | 197 ± 3 | 44 ± 3 | loss of ammonia |
| C=C(CN)C(C)C.C=O | 206 ± 3 | 39 ± 3 | loss of formaldehyde |
| CNCC(CO)=C(C)C | 349 ± 3 | -24 ± 3 |  |
| C=N.COCC=C(C)C | 426 ± 3 | 90 ± 3 |  |
| CC(C)C1(CN)COC1 | 427 ± 3 | 4 ± 3 |  |

---

**CC#CN(N)BCC**

| product | barrier (kJ/mol) | reaction energy (kJ/mol) | kind |
|---|---|---|---|
| CCBN1[C-]=C(C)[NH2+]1 | 229 ± 2 | 211 ± 2 | ring closure (ring of 4) |
| CC=C=NB(N)CC | 398 ± 9 | -295 ± 2 |  |